Isomers by computed energy, kcal/mol (gas phase, electronic energies; best shapes found; machine-learned potential)

C[C@H]1C(=O)C(=S)[C@H]1C < CCC1CC(=S)C1=O < C=C(S)C(C)C=C=O < C/C=C\CC(S)=C=O < C[C@H]1[C@H]2C[C@]1(S)C2=O
0.0, 1.3 ± 0.6, 3.4 ± 0.6, 4.6 ± 0.6, 21.2 ± 0.6

---

N=C1OCSCC1CCN < NCCC1=C(N)OCSC1 < N=C=C(CCN)CSCO
0.0, 5.4 ± 0.7, 28.8 ± 0.7

---

C=NC(CC)C(=O)CCC < C=N/C=C(\CCC)OCC < CCC[C@]1(/C=N/C)O[C@@H]1C
0.0, 15.0 ± 0.7, 18.0 ± 0.7

---

C/C=C/OCC=O < C/C=C\OCC=O < C=C[C@H]1OC[C@H]1O < C=C=CC(O)CO
0.0, 1.5 ± 0.3, 11.1 ± 0.3, 12.3 ± 0.3